Loss of acetaldehyde, calculated (gas phase, electronic energies; products apart; closed-shell steps only; from a machine-learned potential)

(reaction energy; eV)
C=C=C(N)OC(C)O | C=CC(N)=O.CC=O | -1.16 ± 0.02
C=CCN(C=C)OCC | C=CC/N=C\C.CC=O | -1.20 ± 0.03
C=C(C)CCOC(C)O | C=C(C)CCO.CC=O | +0.56 ± 0.02
C=C=C(N)OC(C)O | C=C=C(N)O.CC=O | +0.60 ± 0.02
CCOC(=C=S)C(C)CC | CC=O.CCC(C)C#CS | +0.65 ± 0.03
C=CP(C)C(=O)OC(C)OC | C=CP(C)C(=O)OC.CC=O | +0.55 ± 0.03
C=CO/C(F)=C/OC | CC=O.COC#CF | +1.97 ± 0.02
CC(C)[C@H]([C@@H]1CO1)[C@@H](C)O | CC(C)CC1CO1.CC=O | +0.51 ± 0.02
C=C1CN[C@@]1(C)[C@H](C)O | C=C1CNC1C.CC=O | +0.84 ± 0.03
CO[C@@H](Cl)[C@@H](C)O | CC=O.COCCl | +0.82 ± 0.02